Loss of methylamine: 7 computed examples (gas phase, no zero-point energy; products apart; closed-shell steps only; ±0.03 eV)

barrier, reaction energy in eV
C=CCCC(O)NC | C=CCCC=O.CN | 1.69 | 0.58
CNC(O)(C[SiH3])CC1=CC1 | CN.O=C(C[SiH3])CC1=CC1 | 1.75 | 0.45
CNN(C)C1COCP1C#N | C/N=C1/COCP1C#N.CN | 2.62 | -0.25
CNN(C)C(C)C(C)C | C/N=C(\C)C(C)C.CN | 3.13 | -0.43
COC(N)(N)SN | CN.NSC(N)=O | 3.16 | -0.41
COC(N)CCCl | CN.O=CCCCl | 3.47 | 0.55
CC(C)C(N)(CN)C(F)=S | CC(C)C(=N)C(F)=S.CN | 4.51 | 0.89